Computed activation energies (gas phase, electronic energies; from a machine-learned potential)

product, barrier (kcal/mol)

Start: CN(C)C1C=CC=CC1=O
CN(C)C1=CC=CCC1=O	36.3 ± 0.7  ([1,5] hydrogen shift)
C=NC.O=C1C=CCC=C1	48.5 ± 0.7
CN1COC2=CC=CCC21	53.6 ± 0.8
C[NH+](C)C1C=C[C-]=CC1=O	86.9 ± 0.8  ([1,5] hydrogen shift)


Start: O=CC1C=CC=CC1=O
O=C=C/C=C\C=C\C=O	35.9 ± 0.4  (ring opening)
O=CC1=CC=CCC1=O	41.6 ± 0.5  ([1,5] hydrogen shift)
O=C1CC=C[C@@H]2C(=O)[C@H]12	61.6 ± 0.4


Start: NC1C=CC=CC1=O
[NH2+]=C1CC=CC=C1[O-]	29.8 ± 0.6  ([1,2] hydrogen shift)
NC1=CC=CCC1=O	34.5 ± 0.6  ([1,5] hydrogen shift)
[O-]C1=C[C@@H]2C=C[C@H]1[NH2+]2	55.2 ± 0.6  (ring closure (ring of 5))
O=C1CC=CC=CN1	65.3 ± 2.1
O=C1[C@@H]2C=CC[C@H]1N2	83.8 ± 2.1


Start: O=C1C=CC=CC1O
O=C1CC=CC=C1O	35.0 ± 0.4  ([1,5] hydrogen shift)
O=C=C/C=C\C=C\O	36.5 ± 0.3  (ring opening)
O=CC1C=CCC1=O	59.4 ± 0.4
O=C1C=CC[C@@H]2O[C@H]12	74.9 ± 0.3
O=C1C[C@@H]2C=C[C@H]1O2	80.8 ± 0.4


Start: C=C(C)C1C=CC=CC1=O
C[C@@]12C[C@H]3C=C[C@@H]1[C@@H]2C3=O	38.7 ± 0.4
CC1=CC=CC(C=C=O)C1	60.4 ± 0.4  ([3,3] sigmatropic shift)
C=C1CO[C@@H]2C=CC=C[C@@H]12	85.1 ± 2.0


Start: O=C1C=CC=CC1c1ccco1
O=C1CC=CC=C1c1ccco1	37.1 ± 0.5  ([1,5] hydrogen shift)


Start: N#CC1C=CC=CC1=O
N#C/C=C\C=C/C=C=O	38.3 ± 0.6  (ring opening)
N#CC1=CC=CCC1=O	40.8 ± 0.7  ([1,5] hydrogen shift)
N#Cc1ccccc1O	52.0 ± 0.6  (hydrogen shift)
N#CC1=C[C@@H]2C[C@@H]2C1=O	83.0 ± 0.7


Start: NCC1C=CC=CC1=O
C=N.Oc1ccccc1	21.8 ± 0.6
C=N.O=C1C=CCC=C1	41.7 ± 0.6
NCC1=CC=CCC1=O	42.1 ± 0.7  ([1,5] hydrogen shift)
O=C1[C@@H]2C=CC[C@H]1NC2	62.2 ± 0.6


Start: CCC1C=CC=CC1=O
CC/C=C/C=C\C=C=O	38.3 ± 0.4  (ring opening)
CCC1=CC=CCC1=O	41.3 ± 0.5  ([1,5] hydrogen shift)
C=C.O=C1C=CCC=C1	53.4 ± 0.4  (loss of ethylene)
C[C@@H]1[C@H]2C=CCC(=O)[C@@H]12	67.1 ± 2.0
C/C=C/C=C\CC=C=O	74.5 ± 2.0
CCC1=C[C@@H]2C[C@@H]2C1=O	88.2 ± 0.5


Start: CC1C=CC=CC1=O
C/C=C/C=C\C=C=O	37.6 ± 0.3  (ring opening)
CC1=CC=CCC1=O	41.2 ± 0.4  ([1,5] hydrogen shift)
Cc1ccccc1O	56.9 ± 0.3  (hydrogen shift)
O=C1CC=C[C@@H]2C[C@H]12	68.2 ± 2.0


Start: CS(=O)C1C=CC=CC1=O
C=S=O.Oc1ccccc1	23.3 ± 0.7
CS(=O)c1ccccc1O	37.9 ± 0.7  (hydrogen shift)
[CH2-][S+](O)C1C=CC=CC1=O	52.2 ± 0.7  ([1,3] hydrogen shift)
C[S+]1[CH-]C=CC(C=C=O)O1	58.2 ± 0.7  ([3,3] sigmatropic shift)